Calculated barriers (electronic energies, gas phase)

# O=C1CCC1COC(F)=S
* C=C=O.C=CCOC(F)=S, barrier 230 ± 3 kJ/mol  (retro-[2+2] cycloaddition)
* C=C.O=C=CCOC(F)=S, barrier 239 ± 3 kJ/mol  (retro-[2+2] cycloaddition)
* F[C@@H]1OC[C@H]2CC=C2OS1, barrier 293 ± 9 kJ/mol
* O=C=CCCCOC(F)=S, barrier 337 ± 3 kJ/mol
* O=C[C@@H]1C[C@@H]1COC(F)=S, barrier 340 ± 3 kJ/mol
* O=CC1(COC(F)=S)CC1, barrier 341 ± 3 kJ/mol
* OC1=C(COC(F)=S)CC1, barrier 356 ± 3 kJ/mol